Calculated barriers (gas phase, electronic energies; closed-shell steps only; ±0.02 eV)

C[CH2:1][O:2][CH:3](ON)[F:4]>>C[CH2:1][F:4].NO[CH:3]=[O:2]
broken C1–O2, C3–F4; formed C1–F4
barrier 3.07 eV

CCO[CH:1]([F:2])[O:3][NH2:4]>>CCO[CH:1]=[O:3].[F:2][NH2:4]
broken C1–F2, O3–N4; formed F2–N4
barrier 3.52 eV